Computed reactions, easiest found (electronic energies, gas phase; products apart; closed-shell steps only; from a machine-learned potential)

{
 "reactant": "CC(=O)/C=C(/[SiH3])CO",
 "reactions_kcal_mol": [
  {
   "product": "C/C(O)=C/C([SiH3])=C\\O",
   "barrier": 36.1,
   "reaction_energy": -1.7,
   "error": 0.6,
   "type": "[1,5] hydrogen shift"
  },
  {
   "product": "C/C(O)=C/C([SiH3])C=O",
   "barrier": 36.4,
   "reaction_energy": -4.5,
   "error": 0.6
  },
  {
   "product": "C/C(O)=C/C(=[SiH2])CO",
   "barrier": 64.7,
   "reaction_energy": 21.1,
   "error": 0.6,
   "type": "[1,5] hydrogen shift"
  },
  {
   "product": "CC(=O)CC1([SiH3])CO1",
   "barrier": 67.0,
   "reaction_energy": 14.0,
   "error": 0.6
  },
  {
   "product": "C=C(O)/C=C(/[SiH3])CO",
   "barrier": 69.2,
   "reaction_energy": 9.9,
   "error": 0.6,
   "type": "[1,3] hydrogen shift"
  }
 ]
}

{
 "reactant": "CC#CC1(C)SS1",
 "reactions_kcal_mol": [
  {
   "product": "CC#CC(C)=S=S",
   "barrier": 28.4,
   "reaction_energy": -0.7,
   "error": 2.1,
   "type": "ring opening"
  }
 ]
}

{
 "reactant": "FC1COC/C1=C(\\[SiH3])Cl",
 "reactions_kcal_mol": [
  {
   "product": "FC1COC/C1=C/[SiH2]Cl",
   "barrier": 55.9,
   "reaction_energy": -37.3,
   "error": 0.7
  },
  {
   "product": "F.[SiH3]/C(Cl)=C1/C=COC1",
   "barrier": 61.6,
   "reaction_energy": 1.3,
   "error": 0.6,
   "type": "loss of hydrogen fluoride"
  },
  {
   "product": "FC1C/C(=C(/[SiH3])Cl)CO1",
   "barrier": 74.6,
   "reaction_energy": -12.8,
   "error": 0.7
  },
  {
   "product": "C=C([C@@H]([SiH3])Cl)[C@@H](F)C=O",
   "barrier": 75.4,
   "reaction_energy": 3.2,
   "error": 2.1
  },
  {
   "product": "F.[SiH2]=C(Cl)C1=CCOC1",
   "barrier": 79.0,
   "reaction_energy": 29.9,
   "error": 0.7,
   "type": "loss of hydrogen fluoride"
  },
  {
   "product": "C=C(F)/C(CO)=C(/[SiH3])Cl",
   "barrier": 84.2,
   "reaction_energy": 8.6,
   "error": 0.6
  }
 ]
}